Reactions found by calculation (gas phase, electronic energies; products apart; closed-shell steps only)

CC(=C=C=[C:2](Cl)Cl)N=[CH2:1] → CC1=N[CH2:1][C:2](Cl)(Cl)C#C1 (ring closure (ring of 6)): formed C1–C2; barrier 33.9 ± 0.6 kcal/mol   ΔE +8.3 ± 0.6 kcal/mol

C=NC(=C=C=[C:2](Cl)Cl)[CH3:1] → C=NC(C#C[CH:2](Cl)Cl)=[CH2:1] ([1,5] hydrogen shift): broken C1–H3; formed C2–H3; barrier 59.1 ± 0.6 kcal/mol   ΔE -5.5 ± 0.6 kcal/mol

CC/C(=[N:1]\C(Cl)Cl)[C:2]1(C)[CH2:3][CH2:4]1 → CC/C([NH:1]C(Cl)Cl)=[C:2](\C)[CH:4]=[CH2:3] (rearrangement): broken C2–C3, C4–H5; formed N1–H5; barrier 57.9 ± 2.1 kcal/mol   ΔE -5.5 ± 0.8 kcal/mol

CC1(/C(=N/[CH:3](Cl)Cl)[CH2:2][CH3:1])CC1 → CC1(C(N=[C:3](Cl)Cl)=[CH2:2])CC1.[CH4:1] (loss of methane): broken C1–C2, C3–H4; formed C1–H4; barrier 82.0 ± 0.8 kcal/mol   ΔE +17.8 ± 0.8 kcal/mol